Calculated relative energies of isomers, kJ/mol (gas phase, electronic energies; best shapes found; ±3 kJ/mol)

CC(=O)C1CCC(=N)P1  0
C/C(O)=C1\CCC(N)=P1  7
C=C1P=C(N)CC1(C)O  21
C=C1PC(=N)CC1(C)O  58
CC(=O)C1(C)CC(=N)P1  60
C=C(N)PC(=C)C(C)=O  75
CC(=O)[C@@]12CC[C@]1(N)P2  100
C=C1OCC(N)PC1=C  117

C=C1CC(C(=O)O)=NS1  0
C=C(S)CC(=C=O)N=O  302
C=C1CC(=C=O)N(O)S1  308

N=CC1S/C1=C\N  0
NC#CS/C=C/N  62
NC1=[C-][S+]=CC1N  139

C[C@@H]1CCP(N)O[C@H]1C  0
C/C=C(\C)CCP(N)O  49
C=CC(C)CCP(N)O  62
CC[C@@H](C)[C@H](C)OP=N  65
C[C@H](O)[C@H](C)CCP=N  173